[1,4] hydrogen shift: 6 computed examples (gas phase, no zero-point energy; closed-shell steps only; from a machine-learned potential, ±0.6 kcal/mol)

reaction energy in kcal/mol
CN(C#CF)C1CCC1 → C=[N+](/[C-]=C/F)C1CCC1: 5.6
CCC(=O)C(=O)SC → C=[S+]/C(O)=C(\[O-])CC: 46.8
CCC(=O)C(=O)SC → C/C=C([O-])\C(O)=[S+]\C: 52.3
COC#CC1NN1 → C=[O+]/[C-]=C/C1NN1: 43.0
NS/C(C(=O)F)=C(\F)Cl → N=[S+]/C(=C(/[O-])F)C(F)Cl: 13.5
CC/C=C1\OCCC1F → CCCC1=[O+][CH-]CC1F: 46.2